Computed reactions and their energies (gas phase, electronic energies; products apart; from a machine-learned potential, ±0.6 kcal/mol)

C=CC(N)SC(C)=C=O

| product | reaction energy (kcal/mol) |
|---|---|
| CC(=S)C(=O)C/C=C\N | -13.7 |
| CC(=S)C(=O)C/C=C/N | -10.8 |
| C=CC=N.CC1SC1=O | 14.2 |
| C=CC=N.CC(=S)C=O | 14.1 |
| C=C1S[C@@H](N)[C@@H](C)C1=O | -28.3 |